Computed reactions, easiest found (gas phase, electronic energies; relative to separate molecules; from a machine-learned potential, ±0.9 kcal/mol)

Reactant: ClCC1=NCC1.N=C(CP)ON
Product: N=C(CPC1(CCl)CCN1)ON
Reaction energy: -21.5 kcal/mol
Barrier: 37.4 kcal/mol

Reactant: ClCC1=NCC1.N=C(CP)ON
Product: CC1(Cl)CCN1PCC(=N)ON
Reaction energy: -34.7 kcal/mol
Barrier: 58.6 kcal/mol